N#CCCC(=O)F with 6 partners: lowest computed barriers found (electronic energies, gas phase; relative to the pair in contact; products in contact; machine-learned potential, ±3 kJ/mol)

- cyanomethanide → CC#N.N#C[CH-]CC(=O)F (barrier 51 kJ/mol, reaction energy -2 kJ/mol)
- acetate → CC(=O)O.N#CC/C=C(\[O-])F (barrier 61 kJ/mol, reaction energy 59 kJ/mol)
- tert-butyl cation → CC(C)C/[O+]=C(\F)CCC#N (barrier 82 kJ/mol, reaction energy 8 kJ/mol)
- borohydride → N#CCCC=O.[BH3-]F (barrier 98 kJ/mol, reaction energy -104 kJ/mol)
- chloride → N#CC/C=C(\O)F.[Cl-] (barrier 126 kJ/mol, reaction energy 51 kJ/mol)
- bromide → O=C(F)CCBr.[C-]#N (barrier 229 kJ/mol, reaction energy 177 kJ/mol)